Calculated reaction energies (gas phase, no zero-point energy; machine-learned potential, ±2 kcal/mol)

product, reaction energy (kcal/mol)

CC1[C]N=CC1
C1=N[C@@H]2C[C@@H]2C1	-56.9
C=CN=C=CC	-39.6  (ring opening)
CC1=CCC=N1	-70.8  ([1,2] shift of a group)
[C-]#[N+][C@@H]1C[C@H]1C	-40.9  ([1,3] shift of a group)